Calculated reaction path (gas phase, electronic energies; machine-learned potential, ±0.018 eV)

S=c1cn[nH]o1 → C#[N+][NH-].O=C=S (retro-[3+2] cycloaddition)

8
reactant, positions in Å
S -1.2 -0.6 2.2
C -0.4 -0.2 0.9
C -0.1 -0.9 -0.3
N 0.5 -0.2 -1.2
N 0.8 1.0 -0.6
O 0.1 1.1 0.6
H -0.4 -2.0 -0.5
H 0.5 1.7 -1.2

8
transition state, 0.85 eV above the reactant
S -1.3 -0.8 2.2
C -0.5 0.1 1.1
C -0.1 -0.9 -0.2
N 0.5 -0.2 -1.0
N 1.1 0.9 -1.1
O -0.0 1.2 1.0
H -0.5 -1.9 -0.3
H 0.6 1.6 -1.6

8
product, -0.11 eV relative to the reactant
S -1.3 -0.6 2.7
C -1.0 0.6 1.7
C 0.1 -1.3 -0.9
N 0.7 -0.3 -1.1
N 1.5 0.6 -1.1
O -0.7 1.4 1.0
H -0.5 -1.9 -1.6
H 1.1 1.4 -0.8

Changing bonds at start, saddle and product (Å; atoms numbered as listed): C2-C3 1.45, 1.61, 3.43; N5-O6 1.44, 2.35, 3.19


BOC([SiH3])C=S → [SiH3]C1=[O+][BH2-]SC1

13
reactant, positions in Å
B -2.1 -0.2 0.8
O -0.8 -0.7 0.5
C -0.0 0.1 -0.4
Si 1.5 -1.0 -0.8
C 0.4 1.4 0.2
S -0.0 2.0 1.6
H -2.5 0.8 0.2
H -2.6 -0.7 1.7
H -0.6 0.3 -1.3
H 1.0 -2.2 -1.4
H 2.2 -1.3 0.4
H 2.4 -0.3 -1.7
H 1.1 2.0 -0.5

13
transition state, 0.96 eV above the reactant
B -1.8 0.2 1.1
O -0.8 -0.7 0.6
C 0.2 -0.1 -0.1
Si 1.4 -1.2 -1.1
C 0.3 1.3 0.2
S -0.7 1.9 1.3
H -2.6 0.5 0.2
H -2.3 -0.1 2.1
H -0.3 0.8 -1.0
H 0.7 -2.1 -2.0
H 2.2 -1.9 -0.1
H 2.3 -0.3 -1.8
H 1.2 1.8 -0.3

13
product, -0.05 eV relative to the reactant
B -1.8 0.3 1.1
O -0.7 -0.7 0.5
C 0.2 -0.2 -0.1
Si 1.5 -1.3 -1.0
C 0.2 1.3 -0.1
S -0.8 1.9 1.3
H -2.6 0.3 0.3
H -2.2 -0.2 2.2
H -0.3 1.6 -1.1
H 0.7 -2.2 -1.9
H 2.2 -2.0 0.0
H 2.3 -0.4 -1.8
H 1.2 1.7 -0.1

Changing bonds at start, saddle and product (Å; atoms numbered as listed): C3-H9 1.10, 1.35, 2.08; B1-S6 3.03, 2.01, 1.91; C5-H9 2.10, 1.39, 1.10